Calculated barriers (gas phase, no zero-point energy; relative to separate molecules; closed-shell steps only)

From C1[BH-]2C3CC1N[S+]2C3

| product | barrier (eV) | kind |
|---|---|---|
| C=CCC1CBSN1 | 1.36 ± 0.03 |  |
| N[S+]1CC2C=CC[BH-]21 | 3.21 ± 0.03 |  |
| NSCC1BC=CC1 | 3.44 ± 0.03 |  |

* * *

From OCC(CC1CC1)c1ccc(C(F)(F)F)cc1

| product | barrier (eV) | kind |
|---|---|---|
| C=C(C)CC(CO)c1ccc(C(F)(F)F)cc1 | 3.17 ± 0.10 |  |

* * *

From NC1=C[C@@](F)(C=O)CO[C@H]1O

| product | barrier (eV) | kind |
|---|---|---|
| N/C(C=O)=C/C(F)(C=O)CO | 2.06 ± 0.03 |  |
| N=C1C[C@@](F)(C=O)CO[C@H]1O | 3.02 ± 0.03 | [1,3] hydrogen shift |

* * *

From C#CC(=S)N=C.NC(O)C=O

| product | barrier (eV) | kind |
|---|---|---|
| C=NC(=S)C(=C)O/C=C(\N)O | 1.40 ± 0.03 | addition |
| C#C/C(S)=N/CC(N)(O)C=O | 1.54 ± 0.04 | addition |
| C=NC(=S)/C=C/OC(N)C=O | 1.98 ± 0.04 | addition |

* * *

From C=CC(C)(O)C(=O)Br

| product | barrier (eV) | kind |
|---|---|---|
| Br.C=CC(C)=O.[C-]#[O+] | 1.18 ± 0.03 |  |
| Br.C=CC(=O)C(C)=O | 2.18 ± 0.02 | loss of hydrogen bromide |
| C[C@@H]1O[C@@]1(C)C(=O)Br | 3.15 ± 0.03 |  |
| C=CC(=C)C(=O)Br.O | 3.36 ± 0.02 | loss of water |
| C=C=C(C)C(=O)Br.O | 3.62 ± 0.02 | loss of water |

* * *

From NSN1C2OC(=O)SCN21

| product | barrier (eV) | kind |
|---|---|---|
| C=NC1OC(=O)SN1SN | 1.42 ± 0.09 |  |
| NSN1C(=O)SCN1C=O | 1.43 ± 0.03 |  |
| N[S-].O=C1OC2N=[N+]2CS1 | 1.93 ± 0.09 | dissociation |
| NSN1C(=O)OC1N1CS1 | 2.35 ± 0.09 |  |
| O=C1NSN2C(O1)N2CS | 2.40 ± 0.03 |  |

* * *

From C#CCC(=O)CCC

| product | barrier (eV) | kind |
|---|---|---|
| CCCc1ccco1 | 2.58 ± 0.01 |  |
| C=C=CC(=O)CCC | 2.66 ± 0.02 | [1,3] shift of a group |
| C#C/C=C(/O)CCC | 2.69 ± 0.01 | [1,3] hydrogen shift |
| CCCC1C=C=CO1 | 2.85 ± 0.01 |  |
| C=C=C.CCC=C=O | 3.02 ± 0.02 |  |

* * *

From C=N/C=C(\C#CO)ON

| product | barrier (eV) | kind |
|---|---|---|
| C=N/C=C(\C=C=O)ON | 2.61 ± 0.03 |  |